Hydrogen shift, calculated reaction energy (gas phase, no zero-point energy; closed-shell steps only; from a machine-learned potential)

(reaction energy; kJ/mol)
- C=CC(OC/C=C/N)c1ccncc1 → C=C/C(OC/C=C/N)=C1/C=CN=CC1: 100 ± 4
- NC1=C(Cl)C=CSC1 → NC1=C(Cl)CC=[S+][CH-]1: 123 ± 2
- C=CCC1=C(C)OCN1 → C=CCC1=[NH+][CH-]OC1C: 145 ± 3
- C[C@@H]1CCNO[C@@]1(C)[Si@H](C)N → C[C@@H]1[CH-]C[NH2+]O[C@@]1(C)[Si@H](C)N: 297 ± 3
- C=CC1=C(CC)CCO1 → C=C[C-]1[O+]=CCC1CC: 177 ± 8
- B1CCCO1 → [BH2-]1CCC=[O+]1: 159 ± 2